Computed activation energies (gas phase, electronic energies; relative to separate molecules; from a machine-learned potential)

product, barrier (eV)

Reactions of C/C=C/O.O=CO
CC(C=O)C(O)O	0.95 ± 0.01  (addition)

Reactions of C#C/C=C/O.O=CO
C#CCC=O.O=CO	0.55 ± 0.01
C=C=CC(O)OC=O	1.11 ± 0.01  (addition)
C#CCC(O)OC=O	1.24 ± 0.01  (addition)
OC=C=C=CC(O)O	2.06 ± 0.01  (addition)
O[C@@H]1C=C=CO[C@@H]1O	2.16 ± 0.01  ([4+2] cycloaddition)
O=C(O)C=C=CCO	2.35 ± 0.01  (addition)

Reactions of N#C/C=C\O.O=CO
N#CC(C=O)C(O)O	1.26 ± 0.02  (addition)
N#CCC(O)OC=O	1.26 ± 0.02  (addition)
N=C(/C=C\O)OC=O	1.27 ± 0.02  (addition)

Reactions of COC/C=C/O.O=CO
COCC(C=O)C(O)O	1.10 ± 0.02  (addition)
COCC(CO)OC=O	1.86 ± 0.02  (addition)
COC/C=C/OC=O.O	2.02 ± 0.02
OC(O)C(O)C1COC1	3.26 ± 0.02

Reactions of CC(=O)C/C=C/O.O=CO
CC(O)(C/C=C/O)OC=O	0.43 ± 0.02  (addition)
CC(=O)CCC(O)OC=O	1.23 ± 0.02  (addition)
CC(=O)CC(CO)OC=O	1.76 ± 0.02  (addition)
CC(=O)CC(C=O)C(O)O	1.87 ± 0.02

Reactions of CS(=O)/C=C\O.O=CO
CS(=O)CC(O)OC=O	1.50 ± 0.03  (addition)
C[S+]1[CH-]C(O)OC(O)O1	1.84 ± 0.03  ([4+2] cycloaddition)
[CH2-][S+](/C=C\O)OC(O)O	2.07 ± 0.03  (addition)
C[S+](O)[CH-]C(O)C(=O)O	2.71 ± 0.03  (addition)
C[S+]([CH-]CO)OC(=O)O	2.86 ± 0.03  (addition)